Calculated reaction path (gas phase, electronic energies; machine-learned potential, ±1.3 kcal/mol)

C=N[C@@]12N=C[C@@H](O1)S2 → C=NC1=N[C@@H]2S[C@@H]2O1 ([1,3] shift of a group)

Start (Å)
C -0.801 -1.437 -1.780
N -1.196 -1.166 -0.603
C -0.452 -0.223 0.109
N 0.077 -0.695 1.427
C 0.796 0.312 1.744
C 0.667 1.325 0.604
O 0.702 0.406 -0.501
S -1.180 1.463 0.490
H 0.068 -0.970 -2.237
H -1.362 -2.170 -2.348
H 1.362 0.400 2.659
H 1.299 2.197 0.504

Saddle point (Å), 11.8 kcal/mol above the start
C 0.499 -1.942 -1.394
N -0.549 -1.275 -1.086
C -0.394 -0.270 -0.171
N -1.429 0.045 0.714
C -0.934 1.059 1.351
C 0.378 1.413 0.737
O 0.822 0.108 0.293
S -0.149 2.174 -0.836
H 1.472 -1.761 -0.943
H 0.399 -2.724 -2.136
H -1.468 1.604 2.116
H 1.139 1.931 1.307

Product (Å), -34.8 kcal/mol from the start
C 0.556 -2.036 -1.351
N -0.476 -1.702 -0.680
C -0.444 -0.475 -0.036
N -1.485 0.154 0.360
C -0.997 1.372 0.918
C 0.481 1.333 0.807
O 0.779 0.093 0.220
S -0.266 2.577 -0.266
H 1.432 -1.402 -1.460
H 0.546 -3.002 -1.840
H -1.547 1.805 1.738
H 1.206 1.642 1.542

Bond lengths, start to saddle to product (Å; atoms in order): C3-S8 1.87, 2.55, 3.07; C5-S8 2.61, 2.58, 1.84